Reactions found by calculation (gas phase, no zero-point energy; relative to the pair in contact; products in contact; from a machine-learned potential)

reactant: C1OC1[CH:1]1CC1.[OH-:2]
product: C1OC1[C-:1]1CC1.[OH2:2]
bonds: broken C1–H3; formed H3–O2
barrier: 9 ± 1 kcal/mol
reaction energy: 9 ± 1 kcal/mol

reactant: C1CC1C1[CH2:1][O:2]1.[OH-:3]
product: C1CC1C([CH2:1][OH:3])[O-:2]
bonds: broken C1–O2; formed C1–O3
barrier: 11 ± 1 kcal/mol
reaction energy: -37 ± 1 kcal/mol

reactant: C1OC1[CH:1]1C[CH2:2]1.[OH-:3]
product: C1O[C@@H]1[C@H:1](C[CH2-:2])[OH:3]
bonds: broken C1–C2; formed C1–O3
barrier: 40 ± 1 kcal/mol
reaction energy: 18 ± 2 kcal/mol

---

reactant: C[S-:3].c1ccc(C2[O:1][CH2:2]2)cc1
product: C[S:3][CH2:2]C(c1ccccc1)[O-:1]
bonds: broken O1–C2; formed C2–S3
barrier: 12 ± 1 kcal/mol
reaction energy: -14 ± 1 kcal/mol

reactant: C[S-:3].c1ccc([CH:1]2C[O:2]2)cc1
product: C[S:3][CH:1](C[O-:2])c1ccccc1
bonds: broken C1–O2; formed C1–S3
barrier: 15 ± 1 kcal/mol
reaction energy: -8 ± 1 kcal/mol

reactant: C[S-:3].c1ccc([CH:1]2C[O:2]2)cc1
product: C[S:3][O:2]C[CH-:1]c1ccccc1
bonds: broken C1–O2; formed O2–S3
barrier: 32 ± 1 kcal/mol
reaction energy: 11 ± 1 kcal/mol

reactant: C[S-:4].c1ccc([CH:1]2[CH2:2][O:3]2)cc1
product: C[SH:4].c1ccc([C:1](=[CH2:2])[O-:3])cc1
bonds: broken C1–H5, C2–O3; formed H5–S4
barrier: 48 ± 2 kcal/mol
reaction energy: -19 ± 1 kcal/mol

reactant: C[S-:3].c1ccc([CH:1]2O[CH2:2]2)cc1
product: C[S:3][CH2:2]O[CH-:1]c1ccccc1
bonds: broken C1–C2; formed C2–S3
barrier: 52 ± 1 kcal/mol
reaction energy: 13 ± 1 kcal/mol

---

reactant: CC(C)(C)C1[CH2:1][O:2]1.C[S-:3]
product: CC(C)(C)C([CH2:1][S:3]C)[O-:2]
bonds: broken C1–O2; formed C1–S3
barrier: 11 ± 1 kcal/mol
reaction energy: -12 ± 1 kcal/mol

reactant: CC(C)(C)[CH:1]1C[O:2]1.C[S-:3]
product: CC(C)(C)[CH:1](C[O-:2])[S:3]C
bonds: broken C1–O2; formed C1–S3
barrier: 19 ± 1 kcal/mol
reaction energy: -7 ± 1 kcal/mol

reactant: CC(C)(C)[CH:3]1[CH2:1][O:2]1.C[S-:4]
product: CC(C)(C)[C:3](=[CH2:1])[O-:2].C[SH:4]
bonds: broken C1–O2, C3–H5; formed H5–S4
barrier: 45 ± 2 kcal/mol
reaction energy: -17 ± 1 kcal/mol

reactant: CC(C)(C)C1[CH2:1][O:2]1.[S-][CH3:3]
product: CC(C)(C)C([CH3:1])[O-:2].S=[CH2:3]
bonds: broken C1–O2, C3–H4; formed C1–H4
barrier: 51 ± 1 kcal/mol
reaction energy: 16 ± 1 kcal/mol

---

reactant: C=CCC1[O:1][CH2:2]1.C[S-:3]
product: C=CCC([O-:1])[CH2:2][S:3]C
bonds: broken O1–C2; formed C2–S3
barrier: 10 ± 1 kcal/mol
reaction energy: -15 ± 1 kcal/mol

reactant: C=CC[CH:2]1C[O:1]1.C[S-:3]
product: C=CC[CH:2](C[O-:1])[S:3]C
bonds: broken O1–C2; formed C2–S3
barrier: 15 ± 1 kcal/mol
reaction energy: -9 ± 1 kcal/mol

reactant: C=C[CH2:3][CH:2]1C[O:1]1.C[S-:4]
product: C=C/[CH:3]=[CH:2]/C[O-:1].C[SH:4]
bonds: broken O1–C2, C3–H5; formed H5–S4
barrier: 22 ± 1 kcal/mol
reaction energy: 11 ± 1 kcal/mol

reactant: C=CC[CH:3]1[CH2:1][O:2]1.C[S-:4]
product: C=CC[C:3](=[CH2:1])[O-:2].C[SH:4]
bonds: broken C1–O2, C3–H5; formed H5–S4
barrier: 46 ± 2 kcal/mol
reaction energy: -20 ± 1 kcal/mol

reactant: C=CC[CH:3]1[CH2:1][O:2]1.C[S-:4]
product: C=CC/[CH:3]=[CH:1]/[O-:2].C[SH:4]
bonds: broken C1–H5, O2–C3; formed H5–S4
barrier: 47 ± 2 kcal/mol
reaction energy: -13 ± 1 kcal/mol

reactant: C=CC[CH:1]1[O:2][CH2:3]1.C[S-:4]
product: C=CC/[CH:1]=[CH:3]\[O-:2].C[SH:4]
bonds: broken C1–O2, C3–H5; formed H5–S4
barrier: 50 ± 2 kcal/mol
reaction energy: -16 ± 1 kcal/mol